Calculated barriers (gas phase, no zero-point energy; closed-shell steps only; ±0.6 kcal/mol)

{"reactant": "[SiH3]C1=CSCCC1Cl", "reactions_kcal_mol": [{"product": "C=C.[SiH3]/C(C=S)=C\\Cl", "barrier": 57.3, "type": "retro-[4+2] cycloaddition"}, {"product": "C=C[C@H](Cl)[C@@H]([SiH3])C=S", "barrier": 78.3}, {"product": "C=C[C@H](Cl)[C@H]([SiH3])C=S", "barrier": 83.4}, {"product": "C=C([SiH3])C(Cl)CC=S", "barrier": 97.6}]}